Calculated relative energies of isomers, kcal/mol (electronic energies, gas phase; best shapes found; ±0.7 kcal/mol)

NCC(=O)NCCC(=O)O  0.0
NC/C(O)=N\CCC(=O)O  18.3
NCC1=NCCC(O)(O)O1  22.0
NCC(=O)N1CCC1(O)O  27.6

NC(CC(=O)O)C(=O)NCCF  0.0
NC(CC(=O)O)/C(O)=N\CCF  19.1
NC1CC(O)(O)O/C1=N\CCF  25.8